Retro-[2+2] cycloaddition, calculated (gas phase, no zero-point energy; products apart; closed-shell steps only)

barrier, reaction energy in kcal/mol
CONP1ONC1C | CC=N.CONP=O | 23.7 ± 0.6 | -39.6 ± 0.6
C=NC1(C)CC(=O)O1 | C=NC(=C)C.O=C=O | 26.7 ± 0.6 | -7.2 ± 0.6
CC1C=NO1 | C#N.CC=O | 38.0 ± 2.0 | -37.0 ± 0.3
C[C@@H]1CO[C@@]12CCCO2 | C/C=C1/CCCO1.C=O | 47.4 ± 0.4 | 17.4 ± 0.4
CO[C@@H]1N[C@@H](C)N1C | C/C=N/C.COC=N | 50.8 ± 0.6 | -1.9 ± 0.6
C[C@@H]1C(=C=C=O)C[C@H]1F | C=CF.CC=C=C=C=O | 52.0 ± 0.6 | 30.2 ± 0.6
C=NC1(C)CC(=O)O1 | C=C=O.C=NC(C)=O | 52.3 ± 0.6 | 26.0 ± 0.6
CCC1(C)CNC1=O | C=C(C)CC.N=C=O | 52.9 ± 0.6 | 10.0 ± 0.6
C[C@@H]1CO[C@@]12CCCO2 | C=CC.O=C1CCCO1 | 57.9 ± 0.4 | -6.3 ± 0.4
C[C@@]12CCC[C@@H]1CO2 | C=O.CC1=CCCC1 | 62.5 ± 0.3 | 15.3 ± 0.3
COC1=NC(F)(C(C)C)C1 | C=C(F)C(C)C.COC#N | 76.5 ± 0.7 | 24.9 ± 0.7
CCC1(F)CCN1CO | C=C(F)CC.C=NCO | 77.8 ± 2.1 | 25.5 ± 0.6